Computed reactions, easiest found (gas phase, electronic energies; products apart)

reactant: CCC(N)(CC)SC
product: CCC(=N)CC.CS
barrier: 43.8 ± 0.6 kcal/mol
reaction energy: +16.3 ± 0.6 kcal/mol

reactant: CCC(N)(CC)SC
product: C=S.CCC(N)CC
barrier: 69.3 ± 2.1 kcal/mol
reaction energy: +29.9 ± 0.6 kcal/mol

reactant: CCC(N)(CC)SC
product: C[CH-]C([NH3+])(CC)SC
barrier: 77.9 ± 0.6 kcal/mol
reaction energy: +76.4 ± 0.6 kcal/mol

reactant: CCC(N)(CC)SC
product: CC.CCC(=N)SC
barrier: 100.5 ± 0.6 kcal/mol
reaction energy: +12.7 ± 0.6 kcal/mol